Isomers by computed energy, kcal/mol (gas phase, electronic energies; best shapes found; machine-learned potential)

C=C/C(N)=C/Br  0
N=C1CCC1Br  4 ± 1
NC1=CCC1Br  7 ± 1
N=C=CCCBr  9 ± 1
NC1=CC1CBr  32 ± 1

---

CCC1(C)C=CC(C)=N1  0
CC/C(C)=C/CCC#N  4 ± 1
C=C=NC(C)(C=C)CC  35 ± 1
CCC1(C)N=C2CC1C2  102 ± 2